Ring opening, calculated reaction energy (gas phase, electronic energies; closed-shell steps only; from a machine-learned potential)

(reaction energy; kJ/mol)
CCC(Cl)C1=COC1=N → CCC(Cl)C(=C=N)C=O: -62 ± 3
N=NN1SC(F)=C1Br → N=N/N=C(/Br)C(F)=S: -78 ± 2
N#CC1OC=C1O → N#C/C=C(\O)C=O: -175 ± 2
CCC1=CNC1C → C/C=C(\C=N)CC: -77 ± 2
CC1=CN/C1=C1\CO1 → CC(=C=C1CO1)C=N: -35 ± 2
CC1(C)NC1C=O → CC(C)=[NH+]/C=C/[O-]: 34 ± 2
C[C@@]12C[C@]1(CCN)O2 → CC1=[O+][C-](CCN)C1: 60 ± 2
COC1(OC)CC=C1C → C=CC(C)=C(OC)OC: -30 ± 2
C[C@@H]1N[C@@H]2CC[C@@]1(N=O)OC2 → C[C@@H]1N[C@@H](C[O-])CCC1=[N+]=O: 208 ± 9
OCOCCC1CO1 → [CH2-]/[O+]=C/CCOCO: 201 ± 1